Loss of methanethiol, calculated (gas phase, electronic energies; products apart, ions in contact; closed-shell steps only; from a machine-learned potential, ±0.5 kcal/mol)

reaction energy in kcal/mol
CSC([O-])(O)CCl>>CS.O=C([O-])CCl  -19.9
CCC(=C=C(C)O)SC>>CCC#CC(C)=O.CS  +15.2
CCC(N)(F)SC>>CCC(=N)F.CS  +15.0
CCC(N)(F)SC>>C/C=C(\N)F.CS  +25.7
CCC(N)(F)SC>>C/C=C(/N)F.CS  +25.5
CSC1CC=NC(C)=N1>>C=C1N=CCC=N1.CS  +23.8